Computed activation energies (electronic energies, gas phase; relative to separate molecules)

From CC(=C=S)C1CN1O
- C/C(C=S)=C/CN=O: activation energy 1.33 ± 0.03 eV
- CC(=C=S)CCN=O: activation energy 2.06 ± 0.09 eV
- C/C(C=S)=C\CN=O: activation energy 2.13 ± 0.02 eV
- CC(=C=S)C(C)N=O: activation energy 2.57 ± 0.09 eV
- CC(=C=S)C1=NC1.O: activation energy 2.90 ± 0.03 eV
- CC(=C=S)C1C=N1.O: activation energy 2.97 ± 0.02 eV

---

From C=CC(=C)C=C.NC1=C(Cl)OC1
- C=CC1=CC[C@@]2(Cl)OC[C@@]2(N)C1: activation energy 0.81 ± 0.04 eV

---

From C=C(O/C(O)=C/F)C(C)=O
- C=C1OC(=O)[C@@H](F)[C@@]1(C)O: activation energy 1.20 ± 0.03 eV
- C#CC(C)=O.O=C(O)CF: activation energy 2.18 ± 0.03 eV
- C=C(O)C(C)=O.O=C=CF: activation energy 2.31 ± 0.03 eV
- C=C1OC(O)(CF)OC1=C: activation energy 2.31 ± 0.03 eV